Isomers, calculated energies in eV (gas phase, electronic energies; best shapes found)

isomer,energy
CC(OC=S)C(=O)O,0.00
C[C@H]1O[C@H](S)OC1=O,0.09 ± 0.02
CC1OCSOC1=O,1.01 ± 0.02
CC(OC=S)=C(O)O,1.16 ± 0.02
CC1=C(O)OC(S)O1,1.28 ± 0.02
C/C=C(\O)OSC=O,1.40 ± 0.03

isomer,energy
C=C1O[SiH2]OC1Br,0.00
Br[C@]12C[C@H]1O[SiH2]O2,0.73 ± 0.02
O[SiH2]OC1(Br)C=C1,1.50 ± 0.02
O[SiH2]OC1C=C1Br,1.59 ± 0.02
O=CCC1(Br)O[SiH2]1,2.29 ± 0.02

isomer,energy
O=S1(=O)CCCNCC1,0.00
C=CS(=O)(=O)CCCN,0.63 ± 0.03
NC1CC=S(=O)(O)CC1,1.60 ± 0.03
C=CS1(=O)(O)CCCN1,2.60 ± 0.03
C=C=S(=O)(O)CCCN,3.13 ± 0.03

isomer,energy
C=C(C)/C=N/CC,0.00
CC(C)=CN1CC1,0.93 ± 0.02
CCN1C=C(C)C1,0.96 ± 0.02

isomer,energy
C=N/C=N\N(Cl)/C(=N\S)NC,0.00
CNC(N=S)/N=N/C=N\CCl,0.13 ± 0.09
C=N/C=N\N(Cl)C(N=S)NC,1.15 ± 0.09

isomer,energy
CC(=O)C/C=C\C(C)C,0.00
C/C=C\CC(=O)C(C)C,0.00
CC(C)[C@H]1C=C[C@H](C)O1,0.11 ± 0.02
C[C@H]1C[C@@H]2C[C@@H](C)[C@@H]2O1,0.23 ± 0.02
C=C/C=C\C(O)C(C)C,0.57 ± 0.02